Lowest calculated barriers found (gas phase, electronic energies; products apart; closed-shell steps only; from a machine-learned potential)

Start: C=C1CC=C(N)C1P

| product | barrier (kcal/mol) | reaction energy (kcal/mol) | kind |
|---|---|---|---|
| C=C1CC[C@@]2(N)P[C@@H]12 | 51 ± 1 | 1 ± 1 |  |
| C=C1CCC(=N)C1P | 72 ± 1 | -2 ± 1 | [1,3] hydrogen shift |
| C[C@@]12C[C@@H]1C(=N)[C@@H]2P | 82 ± 1 | 24 ± 1 |  |
| C[C@@]12C[C@@H]1C(N)=C2P | 100 ± 1 | 35 ± 1 |  |
| C=C(CP)CC=C=N | 101 ± 1 | 25 ± 1 |  |

Start: CC[C@@H](C)O[C@H](C)C=O

| product | barrier (kcal/mol) | reaction energy (kcal/mol) | kind |
|---|---|---|---|
| C/C=C/O.CCC(C)=O | 56 ± 1 | 8 ± 1 |  |
| C=CCC.CC(O)C=O | 68 ± 1 | 16 ± 1 |  |
| C=CC=O.CCC(C)O | 69 ± 1 | 15 ± 1 |  |
| CCC(C)O/C(C)=C/O | 73 ± 1 | 8 ± 1 | [1,3] hydrogen shift |
| CC[C@H]1C[C@H](O)[C@@H](C)O1 | 76 ± 1 | -9 ± 1 |  |
| CC=O.CCCC.[C-]#[O+] | 76 ± 1 | 6 ± 1 |  |

Start: C=CC(C=C)=C(C)CBr

| product | barrier (kcal/mol) | reaction energy (kcal/mol) | kind |
|---|---|---|---|
| C=C/C(=C/C)C(=C)CBr | 39 ± 1 | 0 ± 1 | [1,5] hydrogen shift |
| C=CC1=CCC1(C)CBr | 42 ± 1 | 4 ± 1 | ring closure (ring of 4) |
| C=C/C(=C\C)C(=C)CBr | 67 ± 1 | 0 ± 1 | [1,5] hydrogen shift |
| C=CC1(C=C)CC1CBr | 74 ± 2 | 11 ± 1 |  |
| C=CC1(C=C)[C@H](Br)[C@@H]1C | 74 ± 2 | 13 ± 1 |  |
| C/C(CBr)=C1\C=CC1C | 101 ± 1 | 6 ± 1 |  |

Start: CC#C[C@@](C)(F)C(=S)[C@H]1CS1

| product | barrier (kcal/mol) | reaction energy (kcal/mol) | kind |
|---|---|---|---|
| CC#CC(C)(F)/C(S)=C/C=S | 44 ± 2 | -2 ± 1 |  |
| C=C(S)C(=S)C(C)(F)C#CC | 61 ± 2 | 2 ± 1 |  |
| C=C=C=C(C)C(=S)C1CS1.F | 66 ± 1 | 14 ± 1 | loss of hydrogen fluoride |
| CC=C=C(C)F.S=C=C1CS1 | 74 ± 1 | 40 ± 1 |  |